Addition, calculated reaction energy and barrier (gas phase, no zero-point energy; relative to separate molecules; closed-shell steps only; machine-learned potential)

(reaction energy, barrier; kcal/mol)
CC(=S)CCF.NC1(CO)CN1 | C[C@](S)(CCF)OC[C@]1(N)CN1 | -12.2 ± 0.8 | 28.2 ± 0.9
C=C1C[Si]1(F)P.CC#C[SiH2]O | C/C=C(/CC1=C[Si]1(F)P)[SiH2]O | -34.1 ± 0.8 | 30.6 ± 0.8
C#C/C=C/CCl.C1=CCC=C1 | C#C[C@H](/C=C\Cl)[C@H]1C=CCC1 | -17.7 ± 0.8 | 33.6 ± 0.8
C=CCCl.Oc1ccccc1 | C[C@H](CCl)[C@H]1C=CC=CC1=O | -7.7 ± 0.8 | 34.3 ± 0.8
C#N.COC/C=C/CCl | CO/C=C/C(C=N)CCl | -11.9 ± 0.7 | 36.3 ± 0.6
C=CCCl.C=CO | CC(O)C/C=C\Cl | -25.1 ± 0.5 | 37.5 ± 0.5
C#N.C=CC/C=C\CCl | C=CCC(C=N)/C=C/Cl | -9.1 ± 0.6 | 37.9 ± 0.6
C=CC=C.FC/C=C\CCl | C=C=CCC(CCl)CCF | -13.3 ± 0.7 | 43.0 ± 0.7
CBC.CC(=O)/C=C\CCl | CB(C)C(C)(O)/C=C\CCl | -15.8 ± 0.7 | 43.0 ± 0.7
CS(=O)(=O)/C=C/CCl.F | CS(=O)(=O)CC(F)CCl | -14.3 ± 0.6 | 46.3 ± 0.6
C=CC(=C)C.C=CCCl | C/C=C(/C)CC/C=C/Cl | -22.2 ± 0.6 | 48.3 ± 2.1
CC(=O)O.[SiH3]/C=C/CCl | C=C(O)OC([SiH3])CCCl | +16.8 ± 0.6 | 49.8 ± 0.6
ClC/C=C/c1ccc(Cl)cc1.F | FC1C=C(Cl)C=C/C1=C/CCCl | +18.3 ± 0.9 | 55.9 ± 0.9
CS/C=C\CCl.Oc1ccccc1 | CSCC(CCl)Oc1ccccc1 | -15.3 ± 0.9 | 59.2 ± 0.9
CSCBr.S=C1CCSN1 | CS[C@H](Br)[C@@]1(S)CCSN1 | -5.4 ± 0.7 | 63.4 ± 0.7